Computed reactions, easiest found (electronic energies, gas phase; reactants and products apart; closed-shell steps only; machine-learned potential)

{
 "reactant": "N/C=C/CC1C=CC1",
 "reactions_kj_mol": [
  {
   "product": "C=C/C=C/C/C=C/N",
   "reaction_energy": -50,
   "barrier": 142,
   "error": 2,
   "type": "ring opening"
  },
  {
   "product": "C=C[C@@H](N)[C@@H]1C=CC1",
   "reaction_energy": 15,
   "barrier": 180,
   "error": 3,
   "type": "[3,3] sigmatropic shift"
  },
  {
   "product": "N[C@@H]1CC[C@@H]2C=C[C@H]12",
   "reaction_energy": -63,
   "barrier": 200,
   "error": 3
  },
  {
   "product": "N=CCCC1C=CC1",
   "reaction_energy": -5,
   "barrier": 283,
   "error": 2,
   "type": "[1,3] hydrogen shift"
  },
  {
   "product": "C1=CCC1.C=C=CN",
   "reaction_energy": 165,
   "barrier": 298,
   "error": 2
  },
  {
   "product": "N[C@@H]1C=C[C@H]2C[C@@H]1C2",
   "reaction_energy": -78,
   "barrier": 316,
   "error": 2
  }
 ]
}

{
 "reactant": "CN=C=C=C(C)[S+]1C[BH-]1C",
 "reactions_kj_mol": [
  {
   "product": "C=N[C]/C=C(\\C)[S+]1C[BH-]1C",
   "reaction_energy": 36,
   "barrier": 241,
   "error": 3,
   "type": "[1,4] hydrogen shift"
  }
 ]
}

{
 "reactant": "CC1(C)OCCC(Cl)=C1N=O",
 "reactions_kj_mol": [
  {
   "product": "C=C(Cl)C(N=O)=C(C)C.C=O",
   "reaction_energy": 132,
   "barrier": 243,
   "error": 3,
   "type": "retro-[4+2] cycloaddition"
  },
  {
   "product": "C=C(C)/C(N=O)=C(/Cl)CCO",
   "reaction_energy": 61,
   "barrier": 308,
   "error": 3
  },
  {
   "product": "C.CC1=C(N=O)C(Cl)=CCO1",
   "reaction_energy": 65,
   "barrier": 329,
   "error": 3,
   "type": "loss of methane"
  },
  {
   "product": "CC1(C)OCC=C=C1N=O.Cl",
   "reaction_energy": 239,
   "barrier": 386,
   "error": 3,
   "type": "loss of hydrogen chloride"
  }
 ]
}

{
 "reactant": "CSC(C)NN.S=C/C(Br)=C/Cl",
 "reactions_kj_mol": [
  {
   "product": "CS[C@@H](C[C@H](Cl)/C(Br)=C\\S)NN",
   "reaction_energy": -86,
   "barrier": 196,
   "error": 4,
   "type": "addition"
  },
  {
   "product": "C[C@@H](NN)SC[C@H](Cl)/C(Br)=C\\S",
   "reaction_energy": -87,
   "barrier": 202,
   "error": 9,
   "type": "addition"
  },
  {
   "product": "CSC(C)N(N)S/C=C(\\Br)CCl",
   "reaction_energy": -41,
   "barrier": 217,
   "error": 4,
   "type": "addition"
  },
  {
   "product": "C[C@@H](NN)SC[C@H](Cl)[C@@H](Br)C=S",
   "reaction_energy": -85,
   "barrier": 332,
   "error": 4,
   "type": "addition"
  }
 ]
}

{
 "reactant": "CNN(C)NCNO",
 "reactions_kj_mol": [
  {
   "product": "C/N=N/CNO.CN",
   "reaction_energy": -33,
   "barrier": 225,
   "error": 2,
   "type": "loss of methylamine"
  },
  {
   "product": "CNN(C)NC=N.O",
   "reaction_energy": -160,
   "barrier": 259,
   "error": 2,
   "type": "loss of water"
  }
 ]
}

{
 "reactant": "CCC1(C#CO)C=N1",
 "reactions_kj_mol": [
  {
   "product": "CCC(C#N)C#CO",
   "reaction_energy": -164,
   "barrier": 158,
   "error": 9
  },
  {
   "product": "CCC(=C=CO)C#N",
   "reaction_energy": -207,
   "barrier": 164,
   "error": 3
  },
  {
   "product": "[C-]#[N+]C(C#CO)CC",
   "reaction_energy": -72,
   "barrier": 168,
   "error": 2
  },
  {
   "product": "CCC(=C=C=O)C=N",
   "reaction_energy": -182,
   "barrier": 175,
   "error": 9
  },
  {
   "product": "CCC1(C=C=O)C=N1",
   "reaction_energy": -128,
   "barrier": 250,
   "error": 2
  }
 ]
}